Lowest calculated barriers found (electronic energies, gas phase; reactants and products apart; closed-shell steps only; from a machine-learned potential)

CCC(C)(/C=N/C)N=N

| product | barrier (kcal/mol) | reaction energy (kcal/mol) |
|---|---|---|
| CC/C(C)=C/NC.N#N | 9.8 ± 0.6 | -48.6 ± 0.6 |
| C/N=C/C(C)=N/N.C=C | 55.5 ± 0.6 | 14.4 ± 0.6 |
| C/N=C/C(C)=N\N.C=C | 59.7 ± 0.7 | 16.6 ± 0.6 |
| C.CCC(/C=N/C)=[N+]=[N-] | 67.7 ± 0.6 | 7.7 ± 0.6 |

COC1=CCC=NC1C

| product | barrier (kcal/mol) | reaction energy (kcal/mol) |
|---|---|---|
| CO[C@@]12C=CCN1[C@@H]2C | 62.5 ± 0.6 | 21.6 ± 0.6 |
| CO[C@@H]1C(C)=N[C@@H]2C[C@H]12 | 72.2 ± 0.6 | 11.3 ± 0.6 |

C=NCC(=S)Cl.O=C1CC2CN12

| product | barrier (kcal/mol) | reaction energy (kcal/mol) |
|---|---|---|
| C=NC[C@@]1(Cl)OC2=N[C@@H](CS1)C2 | 49.0 ± 0.9 | -6.5 ± 0.8 |

C=C(NC)C(C)(CF)CCl

| product | barrier (kcal/mol) | reaction energy (kcal/mol) |
|---|---|---|
| C/N=C(/C)C(C)(CF)CCl | 68.2 ± 0.7 | 3.6 ± 0.7 |
| [CH-]=C([NH2+]C)C(C)(CF)CCl | 72.7 ± 0.7 | 65.2 ± 0.7 |
| C=C(CF)C(=C)NC.CCl | 85.9 ± 2.1 | 24.0 ± 0.7 |

COCC(C)Cl.NC1=[S+][BH2-]1

| product | barrier (kcal/mol) | reaction energy (kcal/mol) |
|---|---|---|
| COCC(Cl)CC(=[NH2+])[BH2-]S | 64.0 ± 0.7 | -16.8 ± 0.7 |
| COCC(C)(Cl)C(=[NH2+])[BH2-]S | 66.2 ± 0.7 | -20.4 ± 0.7 |

CC[C@@]1(N)[C@@H](C)[C@@]1(C#N)CO

| product | barrier (kcal/mol) | reaction energy (kcal/mol) |
|---|---|---|
| C=O.CC[C@]1(N)C(=C=N)[C@@H]1C | 60.5 ± 0.8 | 55.9 ± 0.8 |
| CCC(=N)[C@@H](C)[C@@H](C#N)CO | 79.4 ± 0.8 | -11.3 ± 0.8 |
| C=O.CC[C@@]1(N)[C@@H](C)[C@@H]1C#N | 92.2 ± 0.8 | 18.5 ± 0.8 |

C=NC(C)(C[SiH3])CCC

| product | barrier (kcal/mol) | reaction energy (kcal/mol) |
|---|---|---|
| C/N=C(\C)C[SiH3].C=CC | 52.8 ± 0.6 | 18.9 ± 0.6 |
| CCCC1(C)C[SiH2]N1C | 53.4 ± 0.6 | -18.6 ± 0.6 |
| C=[SiH2].CCC/C(C)=N\C | 60.1 ± 0.7 | 39.1 ± 0.6 |
| C#N.CCCC(C)C[SiH3] | 74.0 ± 2.1 | 3.8 ± 0.6 |
| CCC/C(C)=N/C[SiH2]C | 75.9 ± 0.7 | -14.2 ± 0.6 |

CN1[C@@H](O)[C@@H]1F.O=C=C[SiH3]

| product | barrier (kcal/mol) | reaction energy (kcal/mol) |
|---|---|---|
| CN1[C@@H](F)[C@@H]1OC(=O)C[SiH3] | 39.1 ± 0.7 | -29.8 ± 0.7 |

C=C(F)P(C)CC

| product | barrier (kcal/mol) | reaction energy (kcal/mol) |
|---|---|---|
| C/P=C(/C)F.C=C | 53.8 ± 0.5 | 28.5 ± 0.5 |
| C/P=C(\C)F.C=C | 54.4 ± 0.5 | 30.5 ± 0.5 |

C=C(C)NC(C)NN

| product | barrier (kcal/mol) | reaction energy (kcal/mol) |
|---|---|---|
| C/C=N\N.CC(C)=N | 42.7 ± 0.6 | 7.1 ± 0.6 |
| C=C(C)[N-]C(C)[NH2+]N | 51.5 ± 0.6 | 40.9 ± 0.6 |
| CC(C)=NC(C)NN | 64.1 ± 0.6 | -2.9 ± 0.6 |
| C/C=N/N.C=C(C)N | 64.6 ± 0.6 | 10.8 ± 0.6 |

C/C(Cl)=C\SS.CN(CN)NO

| product | barrier (kcal/mol) | reaction energy (kcal/mol) |
|---|---|---|
| CN(CNC(C)(Cl)CSS)NO | 47.4 ± 0.8 | -20.5 ± 0.8 |
| C[C@@H](Cl)[C@H](NCN(C)NO)SS | 57.2 ± 0.9 | -13.9 ± 0.9 |

NSC1=CCOCC1N

| product | barrier (kcal/mol) | reaction energy (kcal/mol) |
|---|---|---|
| N.NC1COC=CC1=S | 66.7 ± 0.6 | -2.8 ± 0.6 |
| NSC1=CCO[CH-]C1[NH3+] | 73.0 ± 0.6 | 67.9 ± 0.6 |
| C=C[C@@H](SN)[C@H](N)C=O | 74.9 ± 0.6 | 4.7 ± 0.6 |
| N=[S+][C-]1CCOCC1N | 77.4 ± 0.6 | 17.9 ± 0.6 |
| NSC1=CCNC1CO | 81.3 ± 0.6 | -0.5 ± 0.6 |